Calculated reaction energies (gas phase, electronic energies; products apart; ±3 kJ/mol)

**NC(=O)C1C=CCC=C1**

| product | reaction energy (kJ/mol) | kind |
|---|---|---|
| N=C(O)C1C=CCC=C1 | +56 | [1,3] hydrogen shift |
| NC=O.c1ccccc1 | -29 |  |
| C1=CCCC=C1.N=C=O | +70 | loss of isocyanic acid |
| NC(O)=C1C=CCC=C1 | +61 | [1,3] hydrogen shift |
| NC(=O)C1=C[C@H]2C[C@H]2C1 | +39 |  |
| O=C1N[C@H]2CC=C[C@@H]1C2 | -35 |  |
| C1=CCC=CC1.N=C=O | +70 | loss of isocyanic acid |
| N=C1O[C@H]2CC=C[C@@H]1C2 | +27 |  |